Substituent effects on [R]C1=CCC1 with hydroxide (hydrogen transfer between molecules), computed (gas phase, electronic energies; relative to the pair in contact; products in contact; lowest routes found; from a machine-learned potential)

R = ethyl: CCC1=CCC1.[OH-] → CCC1=C[CH-]C1.O

| R | barrier (eV) | reaction energy (eV) |
|---|---|---|
| 4-(trifluoromethyl)phenyl | 0.05 ± 0.05 | -0.75 ± 0.05 |
| ethynyl | 0.12 ± 0.01 | -0.48 ± 0.01 |
| cyanomethyl | 0.19 ± 0.02 | -0.11 ± 0.03 |
| chloro | 0.28 ± 0.02 | -0.02 ± 0.02 |
| vinyl | 0.30 ± 0.01 | -0.16 ± 0.01 |
| H | 0.37 ± 0.01 | 0.27 ± 0.01 |
| ethyl | 0.54 ± 0.01 | 0.46 ± 0.01 |